Lowest calculated barriers found (gas phase, no zero-point energy; products apart; machine-learned potential)

**OC1N=NCCS1**
* O/C=[N+]1/[N-]CCS1, ΔE = 105 ± 2 kJ/mol; Ea = 170 ± 2 kJ/mol  ([1,2] shift of a group)
* N=NCCSC=O, ΔE = -13 ± 2 kJ/mol; Ea = 174 ± 2 kJ/mol
* [N-]=NCC/[S+]=C\O, ΔE = 166 ± 9 kJ/mol; Ea = 179 ± 9 kJ/mol  (ring opening)
* C=N/N=C/O.C=S, ΔE = 99 ± 2 kJ/mol; Ea = 182 ± 2 kJ/mol  (retro-[4+2] cycloaddition)
* O=C/N=N\CCS, ΔE = 45 ± 2 kJ/mol; Ea = 206 ± 2 kJ/mol
* OC1=NN=CCS1.[H][H], ΔE = 55 ± 2 kJ/mol; Ea = 234 ± 2 kJ/mol  (loss of hydrogen)
* O/C=N/NCC=S, ΔE = 30 ± 2 kJ/mol; Ea = 234 ± 2 kJ/mol
* O/C=N\NCC=S, ΔE = 17 ± 2 kJ/mol; Ea = 241 ± 2 kJ/mol